Calculated barriers (gas phase, electronic energies; relative to separate molecules; closed-shell steps only)

CC(F)(C=N)CCl

| product | barrier (kcal/mol) | kind |
|---|---|---|
| C=C(C=N)CCl.F | 60.8 ± 0.5 | loss of hydrogen fluoride |
| C/C(C=N)=C/Cl.F | 61.4 ± 0.5 | loss of hydrogen fluoride |
| CC(=C=N)CCl.F | 75.4 ± 0.5 | loss of hydrogen fluoride |
| C=C(F)CC(N)Cl | 75.4 ± 0.5 |  |
| CCC(F)(Cl)C=N | 78.0 ± 0.5 |  |
| C#N.CC(F)CCl | 105.7 ± 0.6 | loss of hydrogen cyanide |

COC(=O)/C=C/S.c1c[nH]cn1

| product | barrier (kcal/mol) | kind |
|---|---|---|
| COC(=O)[C@@H](C=S)[C@@H]1CN=CN1 | 26.5 ± 0.8 | addition |
| COC(=O)[C@@H](C=S)[C@H]1CN=CN1 | 27.4 ± 0.9 | addition |
| COC(=O)/C=C/SC1CN=CN1 | 45.8 ± 0.8 | addition |
| COC(O)(/C=C/S)n1ccnc1 | 48.2 ± 0.8 | addition |

COC1(C)NCNC1=S

| product | barrier (kcal/mol) | kind |
|---|---|---|
| COC1(C)NCN=C1S | 40.4 ± 0.6 | [1,3] hydrogen shift |
| CC1=NCNC1=S.CO | 49.9 ± 0.6 | loss of methanol |
| COC1(C)[NH2+]CN=C1[S-] | 69.6 ± 0.6 | hydrogen shift |
| COC(C)(C=S)NC=N | 87.4 ± 0.6 |  |
| CO[C@@]1(C)N2CN[C@]21S | 91.0 ± 0.6 |  |

COC(=O)/C=C/c1ccncc1.Cl

| product | barrier (kcal/mol) | kind |
|---|---|---|
| COC(=O)CC(Cl)c1ccncc1 | 41.0 ± 0.9 | addition |
| COC(=O)/C=C/C1=CC=NC(Cl)C1 | 50.9 ± 0.9 | addition |

C#[N+][O-].COC(=O)/C=C/c1ccc(C)cc1

| product | barrier (kcal/mol) | kind |
|---|---|---|
| COC(=O)[C@@H]1ON=C[C@H]1c1ccc(C)cc1 | 12.7 ± 1.1 | [3+2] cycloaddition |

C[C@@H]1NC(=O)O[C@H]1Cl

| product | barrier (kcal/mol) | kind |
|---|---|---|
| CC(C=O)NC(=O)Cl | 50.4 ± 0.6 |  |
| C[C@@H]1N=C(O)O[C@H]1Cl | 58.1 ± 0.6 | [1,3] hydrogen shift |
| CC(Cl)C=O.N=C=O | 69.2 ± 0.6 | loss of isocyanic acid |
| CC(NC=O)C(=O)Cl | 80.8 ± 0.6 |  |
| C=CC(Cl)OC(=N)O | 85.8 ± 0.6 |  |
| C/C=N/C(=O)OCCl | 116.7 ± 0.7 |  |

COC(=O)/C=C/C1CO1.NN

| product | barrier (kcal/mol) | kind |
|---|---|---|
| CO/C(O)=C/[C@@H](NN)[C@@H]1CO1 | 20.9 ± 0.8 | addition |
| C=CC1CO1.COC(=O)NN | 71.6 ± 0.8 |  |

C/C(=C/C#N)CNCl

| product | barrier (kcal/mol) | kind |
|---|---|---|
| C/C(C=N)=C/C#N.Cl | 55.9 ± 2.1 | loss of hydrogen chloride |
| C/C(C=C=N)=C\NCl | 63.2 ± 0.6 | [1,5] hydrogen shift |
| CC1(CC#N)CN1Cl | 64.5 ± 0.6 |  |

C=CO.COC(=O)/C=C\Br

| product | barrier (kcal/mol) | kind |
|---|---|---|
| COC(O)(/C=C\Br)CC=O | 26.2 ± 0.7 | addition |
| COC(=O)C(CBr)CC=O | 29.2 ± 0.7 | addition |
| COC1=C[C@@H](Br)[C@@H](O)CO1 | 40.5 ± 0.7 | [4+2] cycloaddition |
| C=COC(=O)/C=C\Br.CO | 46.5 ± 0.7 |  |
| COC(O)(/C=C\O)/C=C\Br | 77.1 ± 0.7 | addition |

CCC1=C(C)C(=N)CC1C

| product | barrier (kcal/mol) | kind |
|---|---|---|
| CC/C(=C(\C)C#N)C(C)C | 97.5 ± 0.7 |  |
| C/C=C(\CC)C(C)CC#N | 103.6 ± 0.7 |  |

CCCC(=S)CON

| product | barrier (kcal/mol) | kind |
|---|---|---|
| CCCC1(S)CON1 | 36.8 ± 0.6 |  |
| CCC/C(S)=C\ON | 53.8 ± 0.6 | [1,3] hydrogen shift |
| CCCC(=S)C=O.N | 54.3 ± 0.6 | loss of ammonia |
| CC/C=C(\S)CON | 61.2 ± 0.6 | [1,3] hydrogen shift |

C/C=C/C(=O)OC.C1=CCC=C1

| product | barrier (kcal/mol) | kind |
|---|---|---|
| COC(=O)[C@@H]1[C@@H](C)[C@H]2C=C[C@@H]1C2 | 15.3 ± 0.5 | [4+2] cycloaddition |
| C=C[C@@H](C(=O)OC)[C@@H]1C=CCC1 | 34.9 ± 0.5 | addition |
| C/C=C/C(=O)OCC1C=CCC1 | 57.6 ± 0.5 | addition |
| CC=C=C(OC)OC1CC=CC1 | 66.9 ± 0.5 | addition |
| CC/C=C(/OC)OC1=CCC=C1 | 74.9 ± 0.5 | addition |